Loss of formic acid, calculated barrier and reaction energy (gas phase, no zero-point energy; products apart; closed-shell steps only; machine-learned potential)

barrier, reaction energy in kJ/mol
CNC(C)(C)OC=O → CN=C(C)C.O=CO: 61 ± 2, 60 ± 2
CC(N)C#CNC(O)O → CC(N)C=C=N.O=CO: 133 ± 3, -50 ± 3
CC(N)C#CNC(O)O → CC(N)C#CN.O=CO: 171 ± 3, 0 ± 3
C=C=C=C(C)OCO → C=CC#CC.O=CO: 191 ± 1, -61 ± 1
CC(F)(OCO)C(=N)Cl → C/C(F)=C(\N)Cl.O=CO: 250 ± 3, 10 ± 3
CCC/C=C\C(O)O → C=CCCC.O=CO: 318 ± 1, 1 ± 1